Calculated reactions (gas phase, electronic energies; relative to separate molecules; closed-shell steps only)

reactant: C(#[CH:3])[CH:4]1NS1.CC(C)(N)[CH:2]=[CH2:1]
product: CC(C)(N)[CH2:2][CH2:1][CH:3]=C=[C:4]1NS1
bonds: broken C4–H5; formed C1–C3, C2–H5
barrier: 32.1 ± 0.8 kcal/mol
reaction energy: -18.9 ± 0.8 kcal/mol

reactant: C(#[CH:3])[CH:4]1NS1.CC(C)(N)[CH:2]=[CH2:1]
product: CC(C)(N)[CH:2]([CH3:1])[CH:3]=C=[C:4]1NS1
bonds: broken C4–H5; formed C1–H5, C2–C3
barrier: 34.1 ± 0.8 kcal/mol
reaction energy: -19.9 ± 0.8 kcal/mol

reactant: C=CC(C)(C)[NH2:1].N1[CH:4]([C:3]#[CH:2])[S:5]1
product: C=CC(C)(C)[NH:1][CH2:2][C:3]1=[CH:4]N[S:5]1
bonds: broken N1–H6, C4–S5; formed N1–C2, H6–C2, C3–S5
barrier: 75.8 ± 2.1 kcal/mol
reaction energy: -34.1 ± 0.8 kcal/mol

reactant: O=C1O[CH2:1][CH2:2][O:3]C1=[S:4]
product: O=C(O[CH:1]=[CH2:2])C(=[O:3])[SH:4]
bonds: broken C1–H5, C2–O3; formed S4–H5
barrier: 60.0 ± 0.6 kcal/mol
reaction energy: -1.6 ± 0.6 kcal/mol

reactant: O=[C:1]1C(=[S:4])OC[CH2:3][O:2]1
product: O=[C:1]=C(OC[CH:3]=[O:2])[SH:4]
bonds: broken C1–O2, C3–H5; formed S4–H5
barrier: 70.7 ± 0.6 kcal/mol
reaction energy: 34.0 ± 0.6 kcal/mol

reactant: S=C1O[CH2:4][CH2:3][O:2]C1=[O:1]
product: S=C(O[CH:4]=[CH2:3])C([OH:1])=[O:2]
bonds: broken O2–C3, C4–H5; formed O1–H5
barrier: 73.2 ± 0.6 kcal/mol
reaction energy: 2.7 ± 0.6 kcal/mol

reactant: CC(OC[BH2:1])=[C:2]=[C:3]=C(C)[OH:4]
product: CC1=[CH:2][CH:3](C(C)=[O:4])[BH:1]CO1
bonds: broken B1–H5, O4–H6; formed B1–C3, C2–H6, C3–H5
barrier: 24.0 ± 0.8 kcal/mol
reaction energy: -56.3 ± 0.7 kcal/mol

reactant: BCOC(C)=C=[C:1]=C(C)[OH:2]
product: BCOC(C)=C=[CH:1]C(C)=[O:2]
bonds: broken O2–H3; formed C1–H3
barrier: 56.9 ± 0.7 kcal/mol
reaction energy: -9.0 ± 0.7 kcal/mol

reactant: C=C(C)[C@:1]1(OC)[CH2:2][C@@H:3]1C
product: C=C(C)/[C:1](OC)=[CH:2]/[CH2:3]C
bonds: broken C1–C3, C2–H4; formed C3–H4
barrier: 62.9 ± 0.4 kcal/mol
reaction energy: -8.8 ± 0.4 kcal/mol